Isomers, calculated energies in kcal/mol (electronic energies, gas phase; best shapes found; from a machine-learned potential, ±0.8 kcal/mol)

isomer,energy
C=C[C@@H]1C(=C)CCCS[C@@H]1C,0.0
C=C/C(C)=C(/C=C)C(C)SC,13.8
C=CC(=C)[C@@H](C=C)[C@@H](C)SC,18.2
CS[C@H](C)[C@H]1C2=CCC[C@H]1C2,51.0

isomer,energy
CCCCCC(=C=C=O)NC,0.0
CCC1CCC(NC)=C=C1O,12.6
CCC(CC)C(O)=C=C=NC,18.9
C=CC(CC)C(O)=C=CNC,25.6